Lowest calculated barriers found (electronic energies, gas phase; products apart; closed-shell steps only; from a machine-learned potential)

C/C(Cl)=N\C1C(O)=C1Br
→ C/C(Cl)=N\CC(Br)=C=O: ΔE = -33 ± 1 kcal/mol   barrier 63 ± 1 kcal/mol
C/C(Cl)=C/C1=CC1
→ CC(Cl)C=C1C=C1: ΔE = 8 ± 1 kcal/mol   barrier 68 ± 1 kcal/mol
→ C=C=CC1=CC1.Cl: ΔE = 33 ± 1 kcal/mol   barrier 73 ± 1 kcal/mol
CN/N=C(\CS)OC(C)C
→ C=CC.CNNC(=O)CS: ΔE = 7 ± 1 kcal/mol   barrier 46 ± 1 kcal/mol
→ C=C(/N=N/C)OC(C)C.S: ΔE = 26 ± 1 kcal/mol   barrier 46 ± 1 kcal/mol
→ C=CC.CN/N=C(/O)CS: ΔE = 19 ± 1 kcal/mol   barrier 66 ± 1 kcal/mol
→ CN/N=C(/OC(C)C)SC: ΔE = 1 ± 1 kcal/mol   barrier 68 ± 1 kcal/mol
→ C=N.CC(C)OC(=N)CS: ΔE = -3 ± 1 kcal/mol   barrier 77 ± 2 kcal/mol
OCC1CC(NO)=C1S
→ N=C1CC(CO)C1=S.O: ΔE = -31 ± 1 kcal/mol   barrier 30 ± 1 kcal/mol
→ C=C(NO)/C(S)=C/CO: ΔE = -5 ± 1 kcal/mol   barrier 34 ± 1 kcal/mol
→ ON[C@@]12C[C@@H](CO1)[C@@H]2S: ΔE = -1 ± 1 kcal/mol   barrier 56 ± 1 kcal/mol
→ C=C1CC(NO)=C1S.O: ΔE = 10 ± 1 kcal/mol   barrier 73 ± 1 kcal/mol